[4+2] cycloaddition, calculated (gas phase, electronic energies; relative to separate molecules; ±4 kJ/mol)

barrier, reaction energy in kJ/mol
- C=CC/C=C/Br.N=C/C(S)=C\O → C=CC[C@@H]1NC=C(S)[C@@H](O)[C@H]1Br: 124, -129
- CC(=O)c1nnc[nH]1.CP1NC1C#N → CC(=O)[C@@]12N=N[C@@H](N=C1[C@@H]1NP1C)N2: 205, 110
- N=C=C1OCS1.N=C=CC(=O)Cl → N=C1C=C(Cl)OC(=N)C12OCS2: 51, -209
- C#C/C(O)=C\N.FC1=C(NS)C1 → N[C@@H]1C(O)=C=C[C@@]2(NS)C[C@@]12F: 83, -219
- C=CC(=C)CF.OC(=S)C(O)Br → O[C@@H](Br)[C@@]1(O)CC=C(CF)CS1: 84, -120
- C/C(O)=C(\C)F.CC=C=C=C=O → C[C@@H]1C#CC(=O)[C@@](C)(F)[C@@]1(C)O: 118, -67